Calculated barriers (gas phase, no zero-point energy; relative to separate molecules; ±0.6 kcal/mol)

N[c:3]1o[cH:4]cc1F.S[C:1]1=[C:2](Cl)C1 → N[C@:3]12O[C@H:4](C=C1F)[C@:2]1(Cl)C[C@@:1]12S ([4+2] cycloaddition): formed C1–C3, C2–C4; activation energy 7.2 kcal/mol

ClC1=C([SH:1])C1.F[c:3]1ccoc1[NH2:2] → ClC1=C([SH:1])C1.F[CH:3]1C=COC1=[NH:2] (exchange): broken S1–H4, N2–H5; formed S1–H5, H4–C3; activation energy 18.3 kcal/mol

F[c:4]1ccoc1[NH2:3].S[C:1]1=[C:2](Cl)C1 → F[C@:4]1([C@:2]2(Cl)C[C@H:1]2S)C=COC1=[NH:3] (addition): broken N3–H5; formed C1–H5, C2–C4; activation energy 18.8 kcal/mol

CC[CH:1]([OH:2])[N:3]=C(C)C → CC(C)=[NH:3].CC[CH:1]=[O:2] (fragmentation): broken C1–N3, O2–H4; formed N3–H4; activation energy 41.8 kcal/mol

C[C:4](C)=N[CH:3](O)[CH2:2][CH3:1] → C[CH:4](C)/N=[CH:3]/O.[CH2:1]=[CH2:2] (loss of ethylene): broken C1–H5, C2–C3; formed C4–H5; activation energy 56.8 kcal/mol

CCC(O)[N:1]=C(C)[CH3:2] → CCC(O)[NH:1]C(C)=[CH2:2] ([1,3] hydrogen shift): broken C2–H3; formed N1–H3; activation energy 66.4 kcal/mol

CC(=N[CH:2](O)[CH2:1]C)[CH3:3] → CC(/N=[CH:2]/O)=[CH2:3].C[CH3:1] (loss of ethane): broken C1–C2, C3–H4; formed C1–H4; activation energy 69.2 kcal/mol

CC(C)=N[CH:2]([CH2:1]C)[OH:3] → CC(C)=N[CH:2]=[O:3].C[CH3:1] (loss of ethane): broken C1–C2, O3–H4; formed C1–H4; activation energy 87.8 kcal/mol

CC1C2=CCCN1[C:1](=O)[S:2]2 → CC1C([S-:2])=CCCN1[C:1]#[O+] (ring opening): broken C1–S2; activation energy 31.3 kcal/mol

CC1N2CC[CH:2]=[C:1]1S[C:3]2=[O:4] → C[C@@H]1N2CC[C@H:2]3[C@@:1]14S[C@@:3]24[O:4]3 (rearrangement): formed C1–C3, C2–O4; activation energy 80.9 kcal/mol

COc1c[cH:1][nH:2]c1C → COC1=C[CH2:1][N:2]=C1C ([1,5] hydrogen shift): broken N2–H3; formed C1–H3; activation energy 44.4 kcal/mol

COc1cc[nH:1][c:2]1C → COC1=CC=[N:1][CH:2]1C ([1,5] hydrogen shift): broken N1–H3; formed C2–H3; activation energy 45.7 kcal/mol

COc1c[cH:1][nH]c1[CH3:2] → COC1=C[CH2:1]NC1=[CH2:2] ([1,5] hydrogen shift): broken C2–H3; formed C1–H3; activation energy 87.2 kcal/mol

C=C([C@]1(O)[C@@H](C)O/[C:2]1=[CH:3]\C)[OH:1] → C=C1[C@]2(O)[C@@H](C)O[C@:2]2([CH2:3]C)[O:1]1 (rearrangement): broken O1–H4; formed O1–C2, C3–H4; activation energy 40.0 kcal/mol

C=C(O)[C@@]1(O)/C(=C/C)[O:1][C@@H:2]1[CH3:3] → C=C(O)C(O)(/C(=C/C)[OH:1])[CH:2]=[CH2:3] (rearrangement): broken O1–C2, C3–H4; formed O1–H4; activation energy 63.9 kcal/mol

C/[C:2](O)=[C:3](/O)S.C[NH:1]C1CNC1 → C[N:1](C1CNC1)[C@:2](C)(O)[C@@H:3](O)S (addition): broken N1–H4; formed N1–C2, H4–C3; activation energy 49.9 kcal/mol

C/[C:2](O)=[C:3](/O)S.CNC1C[NH:1]C1 → CNC1C[N:1]([C@:3](O)(S)[C@@H:2](C)O)C1 (addition): broken N1–H4; formed N1–C3, H4–C2; activation energy 64.9 kcal/mol